Computed reactions, easiest found (gas phase, no zero-point energy; relative to separate molecules; ±4 kJ/mol)

Reactions of C=NC(=C)OO.CCN1C=C1C

| product | barrier (kJ/mol) | reaction energy (kJ/mol) |
|---|---|---|
| CCN1[C@@H]2CC(OO)=NC[C@@]21C | 25 | -408 |